Easiest reactions found, calculated (gas phase, electronic energies; reactants and products apart; closed-shell steps only; from a machine-learned potential)

# NC(=O)C1(N)ONS1

| product | barrier (eV) | reaction energy (eV) |
|---|---|---|
| N=S.NC(=O)C(N)=O | 0.49 ± 0.03 | -1.35 ± 0.09 |
| NC(=O)C(=[NH2+])ON[S-] | 1.20 ± 0.09 | 1.09 ± 0.09 |
| N=O.NC(=O)C(N)=S | 1.60 ± 0.09 | -0.12 ± 0.02 |

# C/C=N\C(=C\F)N1CC1

| product | barrier (eV) | reaction energy (eV) |
|---|---|---|
| C=CN1[C@H](F)[C@@H]1N1CC1 | 2.93 ± 0.03 | 0.62 ± 0.03 |

# COC(C)(N)/C(S)=N/C#N

| product | barrier (eV) | reaction energy (eV) |
|---|---|---|
| COC(C)(N)C(=S)N=C=N | 1.24 ± 0.03 | 0.40 ± 0.03 |

# C=C1CCCC(C(N)=O)C1=S

| product | barrier (eV) | reaction energy (eV) |
|---|---|---|
| CC12CCCC(C(N)=O)=C1S2 | 3.26 ± 0.03 | 0.61 ± 0.03 |
| C=C1CCCCC1=S.N=C=O | 3.99 ± 0.03 | 0.75 ± 0.03 |
| O=C1NC[C@H]2CCC[C@H]1C2=S | 4.40 ± 0.03 | 1.79 ± 0.03 |

# C1=P23NOC12N3.N#Cp1onc([O-])c1=[NH2+]

| product | barrier (eV) | reaction energy (eV) |
|---|---|---|
| N#CP1/C=C2\NP(NO2)O/N=C(/[O-])C1=[NH2+] | -0.29 ± 0.05 | -4.30 ± 0.05 |

# COCC(CO)(N=O)OCN

| product | barrier (eV) | reaction energy (eV) |
|---|---|---|
| COC/C(CO)=N\O.NC=O | 1.93 ± 0.03 | -1.06 ± 0.03 |
| COCC(C=O)(NO)OCN | 1.96 ± 0.03 | -0.55 ± 0.03 |
| C=N.COCC(O)(CO)N=O | 1.99 ± 0.03 | 0.71 ± 0.03 |
| C=O.COCC(N=O)OCN | 4.24 ± 0.03 | 0.97 ± 0.03 |